Retro-[4+2] cycloaddition, calculated (gas phase, electronic energies; products apart; closed-shell steps only; machine-learned potential)

(barrier, reaction energy; eV)
CN1OC=C(Cl)[C@H](O)[C@H]1F>>C/N=C\F.O=C/C(Cl)=C/O  1.22 ± 0.03  -0.73 ± 0.03
CC1N=NC(=O)CN1N>>C/C=N/N=C=O.C=NN  1.44 ± 0.03  0.27 ± 0.03
CC1=C=NCNC1>>C=N.C=NC#CC  1.47 ± 0.02  0.95 ± 0.02
CC1=NCC=CO1>>C=CC=O.CC#N  1.77 ± 0.02  0.57 ± 0.02
CC1=COC=NC1(C)O>>C#N.C/C(O)=C(/C)C=O  1.84 ± 0.03  0.63 ± 0.03
COC1C=C(F)C(=S)C(=O)O1>>CO/C=C\C(F)=C=S.O=C=O  2.06 ± 0.03  0.45 ± 0.03
C=C(C)C1CCSC=N1>>C=C.C=C(C)/C=N/C=S  2.11 ± 0.03  1.61 ± 0.03
P/C=C1/C=NC=C=N1>>C#CN=C=CP.C#N  2.15 ± 0.09  0.84 ± 0.09
NC1=C=CCOC1=O>>C#CC(N)=C=O.C=O  2.27 ± 0.03  1.56 ± 0.02
COC1=CCN(C=N)C(=O)C1>>C=CC(=C)OC.N=CN=C=O  3.07 ± 0.03  1.37 ± 0.03
C[C@]12CC[C@@]1(Cl)[C@H](F)C=NC2>>C=N/C=C\F.CC1=C(Cl)CC1  3.11 ± 0.03  2.15 ± 0.03
C=C1CC(F)=NC(C)C1>>C=C(F)/N=C/C.C=C=C  3.59 ± 0.03  2.64 ± 0.03